Calculated reaction path (gas phase, no zero-point energy; ±3 kJ/mol)

COC(O)(CF)CSC → CO.CSCC(=O)CF (loss of methanol)

20
reactant, positions in Å
C -0.304 0.655 0.097
O 0.980 0.575 0.651
O -1.282 0.896 1.085
C -1.335 -0.041 2.149
C -0.585 -0.659 -0.627
C -0.398 1.854 -0.831
F 0.134 2.956 -0.174
S 0.437 -1.037 -2.063
C 1.913 -1.690 -1.264
H 1.212 1.465 0.935
H -0.342 -0.242 2.549
H -1.801 -0.978 1.838
H -1.950 0.414 2.919
H -1.616 -0.639 -0.979
H -0.489 -1.479 0.083
H -1.437 2.069 -1.069
H 0.189 1.683 -1.728
H 2.551 -2.069 -2.059
H 2.431 -0.918 -0.706
H 1.647 -2.513 -0.602

20
transition state, 196 kJ/mol above the reactant
C 0.011 0.633 -0.037
O 1.165 0.750 0.579
O -0.840 1.057 1.365
C -1.505 0.046 2.120
C -0.425 -0.742 -0.492
C -0.396 1.747 -0.985
F -0.117 2.971 -0.432
S 0.454 -1.252 -1.988
C 2.088 -1.574 -1.297
H 0.324 1.097 1.511
H -0.838 -0.788 2.339
H -2.371 -0.307 1.565
H -1.837 0.498 3.050
H -1.485 -0.760 -0.748
H -0.231 -1.468 0.294
H -1.463 1.698 -1.206
H 0.179 1.636 -1.904
H 2.715 -1.878 -2.132
H 2.490 -0.682 -0.828
H 2.036 -2.385 -0.574

20
product, +33 kJ/mol relative to the reactant
C 0.366 0.554 -0.338
O 1.220 0.621 0.515
O -1.588 1.252 1.591
C -1.733 0.178 2.507
C -0.235 -0.759 -0.767
C -0.148 1.770 -1.076
F 0.405 2.919 -0.576
S 0.635 -1.397 -2.220
C 2.200 -1.835 -1.449
H -0.787 1.731 1.821
H -0.896 -0.521 2.444
H -2.649 -0.341 2.242
H -1.821 0.532 3.535
H -1.280 -0.641 -1.054
H -0.161 -1.467 0.056
H -1.230 1.815 -0.953
H 0.097 1.682 -2.136
H 2.850 -2.190 -2.244
H 2.656 -0.972 -0.969
H 2.056 -2.630 -0.721

Changing bonds at start, saddle and product (Å; atoms numbered as listed): C1-O3 1.41, 1.69, 2.83; O2-H10 0.96, 1.30, 2.64; O3-H10 2.56, 1.17, 0.96